Computed reactions, easiest found (electronic energies, gas phase; products apart; closed-shell steps only; ±3 kJ/mol)

reaction, reaction energy, barrier (kJ/mol)
C#CO/C=C/CSC(C)C -> C#CCSC(C)C.C=C=O | -23 | 194
C#CC(=C=C1NN1)SC -> C#CC(=C=C1[N-][NH2+]1)SC | +75 | 188
C#CC(=C=C1NN1)SC -> C#CC#CC1NN1.C=S | +70 | 190
C#CC(=C=C1NN1)SC -> C=C1C(SC)=C1C1=NN1 | -3 | 194
C#CC(=C=C1NN1)SC -> C=C=C=C=C1NN1.C=S | +131 | 225